Calculated reactions and barriers (electronic energies, gas phase; reactants and products apart; closed-shell steps only)

O=[C:1]1CC(S)[CH2:2]1.OCC1OC[NH:3]1>>O=[CH:1]C[C@@H](S)[CH2:2][N:3]1CO[C@@H]1CO
broken C1–C2, N3–H4; formed C1–H4, C2–N3
barrier 81.8 ± 2.2 kcal/mol, ΔE = -17.5 ± 0.8 kcal/mol

C1NC(C[OH:3])O1.O=[C:1]1CC(S)[CH2:2]1>>O=[CH:1]C[C@H](S)[CH2:2][O:3]C[C@@H]1NCO1
broken C1–C2, O3–H4; formed C1–H4, C2–O3
barrier 82.4 ± 2.2 kcal/mol, ΔE = -9.8 ± 0.8 kcal/mol

C[C@H](C[BH2:1])[C@@H:2]1N[CH2:3]1>>CC1C[BH2-:1][CH2:3][NH+]=[CH:2]1
broken C2–C3; formed B1–C3
barrier 33.7 ± 0.5 kcal/mol, ΔE = -11.1 ± 0.5 kcal/mol

BC[C@H](C)[C@H:1]1N[CH2:2]1>>BCC(C)/[CH:1]=[NH+]/[CH2-:2]
broken C1–C2
barrier 48.0 ± 0.5 kcal/mol, ΔE = +24.5 ± 0.5 kcal/mol

BC[C@@H](C)[C@H:1]1[CH2:2][NH:3]1>>BCC(C)[CH2:1][CH:2]=[NH:3]
broken C1–N3, C2–H4; formed C1–H4
barrier 63.8 ± 2.1 kcal/mol, ΔE = -15.7 ± 0.5 kcal/mol

BC[C@@H:1](C)[C@H:2]1C[NH:3]1>>BC/[C:1](C)=[CH:2]\C[NH2:3]
broken C1–H4, C2–N3; formed N3–H4
barrier 73.9 ± 0.5 kcal/mol, ΔE = -13.7 ± 0.5 kcal/mol

N#CC1=NOC(=[O:1])[CH2:2]C1>>N#CC1=NOC([OH:1])=[CH:2]C1
broken C2–H3; formed O1–H3
barrier 70.9 ± 0.7 kcal/mol, ΔE = +16.8 ± 0.6 kcal/mol

N#CC1=N[O:1][C:2](=O)[CH2:3][CH2:4]1>>N#CC(N=[O:1])=[CH2:4].O=[C:2]=[CH2:3]
broken O1–C2, C3–C4
barrier 74.2 ± 0.7 kcal/mol, ΔE = +60.4 ± 0.6 kcal/mol

N#CC1=N[O:1][C:2](=O)C[CH2:3]1>>N#C/C(N=[O:1])=[CH:3]/C[CH:2]=O
broken O1–C2, C3–H4; formed C2–H4
barrier 85.0 ± 0.6 kcal/mol, ΔE = +41.8 ± 0.6 kcal/mol

N#[C:1][C:2]1=[N:3][O:4]C(=O)CC1>>N#[C:1]/[N:3]=[C:2]1\CCC(=O)[O:4]1
broken C1–C2, N3–O4; formed C1–N3, C2–O4
barrier 87.5 ± 0.7 kcal/mol, ΔE = -37.2 ± 0.6 kcal/mol

C[C@](F)(Cl)[C@@:4]1(C)[C@@H:1](C)[CH2:2][O:3]1>>CC(F)(Cl)[C:4](C)=[O:3].C[CH:1]=[CH2:2]
broken C1–C4, C2–O3
barrier 69.4 ± 2.1 kcal/mol, ΔE = +5.6 ± 0.7 kcal/mol

C[C@](F)(Cl)[C@@]1(C)[C@@H:1](C)[CH2:2][O:3]1>>C[C@](F)(Cl)[C@@](C)([C:1](C)=[CH2:2])[OH:3]
broken C1–H4, C2–O3; formed O3–H4
barrier 99.6 ± 0.7 kcal/mol, ΔE = -8.9 ± 0.7 kcal/mol

C[C@](F)(Cl)[C@@:3]1(C)[C@@H:1](C)C[O:2]1>>CC(F)(Cl)/[C:3](C)=[C:1](\C)C[OH:2]
broken C1–H4, O2–C3; formed O2–H4
barrier 101.2 ± 0.7 kcal/mol, ΔE = -0.9 ± 0.7 kcal/mol